Loss of hydrogen, calculated (electronic energies, gas phase; reactants and products apart; closed-shell steps only; from a machine-learned potential, ±0.6 kcal/mol)

(barrier, reaction energy; kcal/mol)
BO.CSC(=O)CB(O)O>>B=O.CSC(=O)CB(O)O.[H][H]  45.2  14.3
C/N=C(/[SiH3])CN>>C/N=C1\CN[SiH2]1.[H][H]  61.6  15.2
CC(C)(Cl)/C(N)=C/CN>>CC(C)(Cl)C(=N)/C=C\N.[H][H]  62.6  21.4
C/C(N)=C(/N)NN>>CC(=N)C(=N)NN.[H][H]  68.5  18.4
C[SiH2]C(C)(C)C1=NC1C>>C[Si@H]1C[C@H]2N=C2C1(C)C.[H][H]  91.1  26.1
CCC(CN)NCCl>>CC/C(CN)=N/CCl.[H][H]  106.6  34.0